Computed activation energies (electronic energies, gas phase; relative to separate molecules)

reaction, barrier (kcal/mol)
C=C/C=C/C(O)C#CC>>CC1=C2[C@@H](O)[C@@H]2C=CC1  45 ± 1
C=C/C=C/C(O)C#CC>>C=C=C=C/C=C/C=C.O  74 ± 1
C=C/C=C/C(O)C#CC>>C=CC[C@@H]1O[C@@H]1C#CC  74 ± 1
C=C/C=C/C(O)C#CC>>C#CC.C=C/C=C/C=O  74 ± 1
C=C/C=C/C(O)C#CC>>C=C/C=C/C1O/C1=C/C  77 ± 1
C=C/C=C/C(O)C#CC>>C=CC=C=CC#CC.O  81 ± 1
C=CC(C#CC)SC#N>>CC#C/C=C/CN=C=S  21 ± 1
C=CC(C#CC)SC#N>>CC#C/C=C\CN=C=S  22 ± 1
C=CC(C#CC)SC#N>>C=CC=C=C(C)N=C=S  23 ± 1
C=CC(C#CC)SC#N>>C=C=CC#CC.N=C=S  53 ± 1
C=CC(C#CC)SC#N>>C#C.CC=C=CSC#N  72 ± 1
C=C=C(NN=C)C(O)Cl>>C=C1CN=[NH+][C-]1C(O)Cl  20 ± 1
C=C=C(NN=C)C(O)Cl>>C=C=C(C=O)NN=C.Cl  29 ± 1
C=C=C(NN=C)C(O)Cl>>N=NCCC#CC(O)Cl  40 ± 1
C=C=C(NN=C)C(O)Cl>>C#N.C=CC(=N)C(O)Cl  42 ± 1
C=C=C(NN=C)C(O)Cl>>C=NNC#CC.O=CCl  45 ± 1
BC1(C)CP1.N=C=C1OC1=O>>CC1(BOC(=O)C=C=N)CP1  4 ± 1
N/C(=C\Cl)OC(Cl)C(=O)Cl>>N[C@@]1(Cl)O[C@H](Cl)C(=O)[C@@H]1Cl  15 ± 1
N/C(=C\Cl)OC(Cl)C(=O)Cl>>NC(=O)C(Cl)O/C(Cl)=C/Cl  34 ± 2
N/C(=C\Cl)OC(Cl)C(=O)Cl>>N=C1O[C@@H](Cl)[C@](O)(Cl)[C@H]1Cl  40 ± 1
N/C(=C\Cl)OC(Cl)C(=O)Cl>>O[C@@]1(Cl)N/C(=C\Cl)O[C@H]1Cl  41 ± 1
C=C=N/C(=C(/C)CO)C(C)O>>CC1=N/C(=C(/C)CO)C(C)O1  45 ± 1
C=C=N/C(=C(/C)CO)C(C)O>>C[C@@H](O)[C-]1[N+]#CC[C@@]1(C)CO  53 ± 1
C=C=N/C(=C(/C)CO)C(C)O>>C=CN=C=C(C)CO.CC=O  60 ± 1